Calculated relative energies of isomers, kcal/mol (gas phase, electronic energies; best shapes found; machine-learned potential)

| isomer | energy |
|---|---|
| C=C(C)c1ccc(C)cc1 | 0.0 |
| Cc1ccc(C2CC2)cc1 | 9.2 ± 0.4 |
| CC12C=CC(=CCC1)C=C2 | 63.3 ± 0.5 |

| isomer | energy |
|---|---|
| C/C(=C\CCO)N(C)C | 0.0 |
| CC(/C=C/CO)N(C)C | 6.3 ± 0.6 |
| CN(C)C/C=C/CCO | 7.5 ± 0.6 |
| CN(C)[C@@H]1C[C@H]1CCO | 10.1 ± 0.6 |

| isomer | energy |
|---|---|
| C=C(C)C1=CCNC1 | 0.0 |
| C=NC/C=C/C(=C)C | 13.9 ± 0.6 |
| CC1=C2CNCC2C1 | 21.6 ± 0.6 |
| C=C(C)[C@@H]1[C@H]2CN[C@H]21 | 37.1 ± 0.6 |

| isomer | energy |
|---|---|
| C=C([NH-])C(N)=[N+]=C=C=O | 0.0 |
| N=C1CC1(N)N=C=C=O | 2.2 ± 2.1 |
| [NH+]#CC/C(N)=N/C#C[O-] | 7.3 ± 2.1 |

| isomer | energy |
|---|---|
| O=NOC/C=C/c1ccc(F)cc1 | 0.0 |
| [O-][N+]1=CCC(c2ccc(F)cc2)O1 | 2.9 ± 0.9 |
| O=[N+]([O-])[C@@H]1C[C@H]1c1ccc(F)cc1 | 4.2 ± 0.9 |
| [O-][N+]1=CC(c2ccc(F)cc2)CO1 | 4.6 ± 0.9 |
| O=NO[C@@H]1C[C@H]1c1ccc(F)cc1 | 9.0 ± 0.9 |

| isomer | energy |
|---|---|
| C=C(C)C(C)N | 0.0 |
| C/C=C(/C)CN | 2.0 ± 0.4 |
| C[C@@H]1C[C@]1(C)N | 6.0 ± 0.4 |
| CC1NC1(C)C | 7.6 ± 0.4 |
| C[C@@H]1C[C@@]1(C)N | 7.8 ± 0.4 |

| isomer | energy |
|---|---|
| CC(=O)CC(N)S | 0.0 |
| C[C@@]1(O)C[C@H](N)S1 | 6.6 ± 0.5 |
| C[C@@]1(O)C[C@@H](N)S1 | 7.7 ± 0.5 |
| C=C(O)CC(N)S | 12.6 ± 0.5 |
| C/C(O)=C\C(N)S | 13.6 ± 0.5 |
| C[C@@]1(O)C[C@@H](S)N1 | 15.5 ± 0.5 |
| CC(=O)CC([NH3+])[S-] | 17.4 ± 0.5 |

| isomer | energy |
|---|---|
| CC(Br)/C=C/CO | 0.0 |
| CC(Br)/C=C\CO | 1.6 ± 0.5 |
| C[C@@]1(Br)C[C@H]1CO | 8.1 ± 0.5 |
| C[C@@H](Br)C[C@H]1CO1 | 9.7 ± 0.5 |

| isomer | energy |
|---|---|
| C=CC(Br)C(C)(C)C | 0.0 |
| C/C(Br)=C/C(C)(C)C | 0.7 ± 0.6 |
| C=C(Br)CC(C)(C)C | 0.9 ± 0.6 |
| C=C(CBr)C(C)(C)C | 1.6 ± 0.6 |
| C/C(=C/Br)C(C)(C)C | 4.4 ± 0.6 |
| CC(C)(C)[C@@H]1C[C@@H]1Br | 11.1 ± 0.6 |

| isomer | energy |
|---|---|
| C=C(CC)N(C)C | 0.0 |
| C=C(C)CN(C)C | 3.0 ± 0.5 |
| C/C=C/CN(C)C | 4.2 ± 0.5 |
| C=CC(C)N(C)C | 6.1 ± 0.5 |
| C=CCCN(C)C | 7.1 ± 0.5 |
| C[C@@H]1C[C@H]1N(C)C | 9.4 ± 0.5 |
| [CH2-][NH+](C)C1CC1C | 71.0 ± 0.5 |